Isomers, calculated energies in kcal/mol (gas phase, electronic energies; best shapes found; from a machine-learned potential, ±0.6 kcal/mol)

SC[C@@H]1C=C[C@@H](Cl)C1 ≈ SC[C@H]1CC=C[C@@H]1Cl < SC[C@H]1C[C@@H]2[C@H](Cl)[C@H]12
0, 0, 30

---

CCOC1=C(Cl)SCCN1 < C=CSC(Cl)C(=N)OCC < CC/N=C(/OCC)C(=S)Cl < C=CNC(OCC)C(=S)Cl < C=N/C(OCC)=C(/Cl)SC < CC[OH+]C1=C(Cl)SCC[N-]1
0, 4, 5, 15, 19, 52

---

C/N=C(/F)S ≈ C/N=C(\F)S < C=NC(F)S < CN1SC1F < C/N=[S+]/[CH-]F
0, 0, 8, 22, 48

---

C#C[C@@H]1COC(=O)[C@@H]1CCO < C#CC1CCCOC(=O)OC1 ≈ C#C[C@@H]1CO[C@]2(O)OCC[C@H]12 < C#CC(=C)C(CCO)C(=O)O < C=C=CCOC(=O)/C=C/CO < C#C[C@H](C=O)[C@H](C=O)CCO < C#CC(CO)C(=C=O)CCO
0, 3, 3, 8, 17, 25, 36

---

CNS[C@](C)(O)[C@H](C)O < CO[C@@H](C)[C@@](C)(O)SN < COC(SN)C(C)(C)O
0, 6, 7

---

O=C1CC(Cl)(CO)CO1 < O=C1OCC(CCl)CO1 < O=C1OC[C@@H](CO)[C@H]1Cl < O[C@]12OC[C@H](CO1)[C@H]2Cl < O=C[C@H](Cl)[C@@H](C=O)CO ≈ OCC1COC(O)=C1Cl < O=C=C(Cl)C(CO)CO
0, 4, 6, 16, 26, 26, 41

---

COC=C=C(C)NC=O < COC1=C=C(C)NCO1 < C=[NH+]C(C)=C=C([O-])OC < COC1=C2C(C)N2CO1
0, 25, 33, 44

---

CCNC(C)(CO)OC < CCOCC(C)(N)OC < CCO[C@@H](N)[C@H](C)OC
0, 3, 5

---

O=C1[C@H](CCl)CC[C@@H]1CF < OC1=C(CCl)CCC1CF < OC1=C(CF)CCC1CCl < O=C=C(CF)CCCCCl < O=CC(CF)CC/C=C/Cl
0, 7, 10, 23, 25

---

COC(=O)C1COC2=C1CC=CO2 < C#CC[C@@H]1C(=O)OC[C@H]1C(=O)OC < C#CC[C@H](C=O)[C@@H](C=O)C(=O)OC
0, 1, 26